Calculated relative energies of isomers, eV (gas phase, electronic energies; best shapes found; from a machine-learned potential, ±0.02 eV)

F[C@@H]1OC(Br)=N[C@H]1Cl < O=C(Br)/N=C(/Cl)CF < F[C@H]1N=C(Br)O[C@@H]1Cl < O=C(Br)/N=C\C(F)Cl < F[C@H]1C=N[C@@](Cl)(Br)O1 < O=C(Br)N1[C@@H](F)[C@@H]1Cl
0.00, 0.08, 0.11, 0.23, 0.37, 0.72

---

NC(=O)/C=[NH+]\[B-](F)(F)F < N=C(O)/C=[NH+]\[B-](F)(F)F < NC(NB(F)F)C(=O)F < NC(O)=C=[NH+][B-](F)(F)F
0.00, 0.63, 0.87, 1.62